[R]CC(=O)SC with hydroxylamine (addition): computed barriers against R (electronic energies, gas phase; relative to separate molecules; closed-shell steps only; lowest routes found; from a machine-learned potential, ±0.7 kcal/mol)

R = cyclobutyl: CSC(=O)CC1CCC1.NO → CSC(O)(CC1CCC1)ON

barrier, kcal/mol
CSC(=O)CC1CCC1.NO → CSC(O)(CC1CCC1)ON: 37
CSC(=O)CCC(C)=O.NO → CSC(O)(CCC(C)=O)ON: 38
CSC(=O)CN.NO → CSC(O)(CN)ON: 38
CSC(=O)CCl.NO → CSC(O)(CCl)ON: 39
CSC(=O)CC(F)(F)F.NO → CSC(O)(CC(F)(F)F)ON: 40
CSC(=O)CCO.NO → CSC(O)(CCO)ON: 40
CSC(=O)Cc1ccc(F)cc1.NO → CSC(O)(Cc1ccc(F)cc1)ON: 40
CSC(=O)CC(N)=O.NO → CSC(O)(CC(N)=O)ON: 40
CSC(C)=O.NO → CSC(C)(O)ON: 40
COCC(=O)SC.NO → COCC(O)(ON)SC: 41
COC(=O)CC(=O)SC.NO → COC(=O)CC(O)(ON)SC: 41
CSC(=O)CC(C)=O.NO → CSC(O)(CC(C)=O)ON: 42